Loss of acetaldehyde, calculated barrier and reaction energy (gas phase, electronic energies; products apart; closed-shell steps only; machine-learned potential)

barrier, reaction energy in kcal/mol
- C[C@@H](O)[C@@]1(C)CCN=C1Cl → CC1=C(Cl)NCC1.CC=O: 44.1 ± 0.7, 22.4 ± 0.7
- C/C(=C/[C@@H](C)O)[C@@H](C)Br → C=C(C)C(C)Br.CC=O: 73.9 ± 2.1, 13.2 ± 0.6
- CCC(C)(CCN)C(C)=O → C/C=C(\C)CCN.CC=O: 80.9 ± 0.8, 28.7 ± 0.7
- C[C@@H](O)[C@H]1C=C=C(F)CC1 → CC=O.FC1=C=CCCC1: 90.1 ± 0.7, 16.1 ± 0.7
- C[C@@H](O)[C@@]1(C)CCN=C1Cl → CC1CCN=C1Cl.CC=O: 91.5 ± 0.7, 15.0 ± 0.7
- C/C=N\CC(=O)OCC → C/C=N\C[C]O.CC=O: 106.4 ± 0.6, 75.8 ± 0.6